Calculated relative energies of isomers, kJ/mol (gas phase, no zero-point energy; best shapes found; ±3 kJ/mol)

C=NOC1(C)C=C=C(F)N=C1  0
C=NOC1(C)C#CC(F)=NC1  20
C=NO[C@]1(C)C=C2C(F)=N[C@H]21  70
C=[N+]1O[C@]2(C)C=C=C(F)[N-][C@H]12  106